Easiest reactions found, calculated (gas phase, no zero-point energy; reactants and products apart; closed-shell steps only; from a machine-learned potential)

From C=C(C)C(=O)CCC(=O)F

| product | barrier (kJ/mol) | reaction energy (kJ/mol) |
|---|---|---|
| C=C(C)C1=CCC(O)(F)O1 | 234 ± 3 | +43 ± 3 |
| CC1=C(CCC(=O)F)OC1 | 236 ± 3 | +117 ± 3 |
| C=C(C)C(=O)CC=C=O.F | 261 ± 3 | +144 ± 3 |
| CC1COC(F)=CCC1=O | 263 ± 3 | +83 ± 3 |
| C=C(C)/C(O)=C/CC(=O)F | 293 ± 3 | +46 ± 3 |
| C=C1CC1(O)CCC(=O)F | 297 ± 9 | +151 ± 3 |
| C=C1COC(F)CCC1=O | 321 ± 3 | +71 ± 3 |
| C=C(C)C(=O)C/C=C(/O)F | 332 ± 3 | +108 ± 3 |

From C#CC1CO1.Nc1ccccc1

| product | barrier (kJ/mol) | reaction energy (kJ/mol) |
|---|---|---|
| C=C([C@@H]1C=CC=CC1=N)[C@@H]1CO1 | 156 ± 4 | -53 ± 4 |
| N[C@]12C=C[C@H](C=C1)C=C2[C@@H]1CO1 | 156 ± 4 | -18 ± 4 |
| N=C1C=CC=C[C@@H]1/C=C/[C@H]1CO1 | 180 ± 4 | -48 ± 4 |
| N[C@@H]1C=CC=C[C@H]1C=C=C1CO1 | 233 ± 4 | +93 ± 4 |

From Cc1ccc(C(=O)CCC(=O)CCl)cc1

| product | barrier (kJ/mol) | reaction energy (kJ/mol) |
|---|---|---|
| C=CC(=O)CCl.CC1=CCC(=C=O)C=C1 | 340 ± 4 | +280 ± 4 |